Loss of acetic acid, calculated (gas phase, electronic energies; products apart; closed-shell steps only; ±0.6 kcal/mol)

(barrier, reaction energy; kcal/mol)
CC(=O)ON(C)CCS | C/N=C/CS.CC(=O)O | 43.3 | -23.1
CC(O)(O)SS | CC(=O)O.SS | 31.9 | -1.2
CC(=O)ON(C)CCS | C/N=C\CS.CC(=O)O | 44.4 | -18.6
CC(=O)ON(C)CCS | C=NCCS.CC(=O)O | 42.3 | -20.1